Loss of ethylene, calculated (electronic energies, gas phase; closed-shell steps only; ±2 kJ/mol)

(barrier; kJ/mol)
C=NC(CC)CP | C/N=C/CP.C=C | 237
C=C(Cl)C(C)(CC)CF | C/C(Cl)=C(\C)CF.C=C | 258
CCOC(=O)CC(C)(O)S | C=C.CC(O)(S)CC(=O)O | 237
C=C(C)C(N)(CC)NC | C=C.CNC(N)=C(C)C | 259
CCOC[SiH](C)C | C=C.C[SiH](C)CO | 295
CCN(C=O)NS | C=C.O/C=N/NS | 267
CCS[C@](O)(OC)[C@@H](C)F | C=C.CO[C@@](O)(S)[C@@H](C)F | 326
C=C(Cl)C(C)(CC)CF | C/C(Cl)=C(/C)CF.C=C | 243
C#CC(CC)N=C | C=C.C=C=CN=C | 249
CCOCC(F)CC | C=C.CCC(F)CO | 293